Loss of acetic acid: 4 computed examples (electronic energies, gas phase; products apart; closed-shell steps only; machine-learned potential, ±0.7 kcal/mol)

barrier, reaction energy in kcal/mol
- C[C@H](O)O[C@]1(C)SC1=C=O → CC(=O)O.CC1=C(C=O)S1: 52, 5
- CC(=O)OC(F)(CF)CCl → CC(=O)O.FC/C(F)=C/Cl: 54, 20
- CC(=O)OC(F)(CF)CCl → CC(=O)O.FC/C(F)=C\Cl: 56, 22
- CC(=O)OC(F)(CF)CCl → CC(=O)O.F/C=C(/F)CCl: 57, 22